Loss of carbon monoxide, calculated reaction energy and barrier (electronic energies, gas phase; products apart; closed-shell steps only)

reaction energy, barrier in kcal/mol
CC[Si]1(C(=O)S)CC1>>CC[Si]1(S)CC1.[C-]#[O+]  -12 ± 1  32 ± 1
C=C(C)C(=O)C(=O)C=O>>C=C(C)C(O)=C=O.[C-]#[O+]  13 ± 1  47 ± 1
C=C(C)C(=O)C(=O)C=O>>C=C(C)C(=O)[C]O.[C-]#[O+]  49 ± 1  60 ± 1
CC(C)C(F)OC=O>>CC(C)C(O)F.[C-]#[O+]  8 ± 1  66 ± 1
N[C@@]1(C=O)O[C@@H](CCCl)CS1>>N[C]SCC(O)CCCl.[C-]#[O+]  36 ± 1  72 ± 1
COC(C)C(=O)SC>>COC(C)SC.[C-]#[O+]  12 ± 1  79 ± 1
CC(=O)SS>>CSS.[C-]#[O+]  11 ± 1  79 ± 2
CC(=N)C1(C)OC1=O>>C=C(O)C(C)=N.[C-]#[O+]  -8 ± 1  81 ± 1
CC1=NCCC1=C=O>>CC1=CCC=N1.[C-]#[O+]  2 ± 1  82 ± 1
CCC1(CC)COC1=O>>CCC1(CC)CO1.[C-]#[O+]  27 ± 1  85 ± 1